Computed reactions and barriers (electronic energies, gas phase; reactants and products apart; closed-shell steps only)

BrC[CH2:4]C(Br)=[O:3].N=CC(=S)[N:2]=[CH2:1]>>N=CC(=S)[NH:2][CH2:1][O:3]/C(Br)=[CH:4]\CBr
broken C4–H5; formed C1–O3, N2–H5
barrier 32.4 ± 0.8 kcal/mol   energy change -8.0 ± 0.8 kcal/mol

BrCC[C:4](Br)=[O:3].N=CC(N=[CH2:1])=[S:2]>>N=CC1=N[CH2:1][C:4](Br)(CCBr)[O:3][S:2]1
formed C1–C4, S2–O3
barrier 33.0 ± 0.8 kcal/mol   energy change -10.4 ± 0.8 kcal/mol

N=CC(N=[CH2:1])=[S:2].O=C(Br)C[CH2:3]Br>>N=C/C(=N/[CH2:1][CH:3](Br)CC(=O)Br)[SH:2]
broken C3–H4; formed C1–C3, S2–H4
barrier 38.8 ± 0.9 kcal/mol   energy change -23.5 ± 0.8 kcal/mol

BrC[CH2:4]C(Br)=[O:3].C=N[C:1](C=N)=[S:2]>>C=N[C:1](C=N)([SH:2])[O:3]/C(Br)=[CH:4]\CBr
broken C4–H5; formed C1–O3, S2–H5
barrier 39.2 ± 0.8 kcal/mol   energy change 15.4 ± 0.8 kcal/mol

N=CC(N=[CH2:1])=[S:2].O=C(Br)C[CH2:3]Br>>N=C/C(=N/[CH3:1])[S:2][CH:3](Br)CC(=O)Br
broken C3–H4; formed C1–H4, S2–C3
barrier 50.0 ± 0.8 kcal/mol   energy change -18.0 ± 0.8 kcal/mol

---

C[C:1]1=C(F)[NH:2]O1.C[C:3]1=[N:4]OCS1>>C[C@:1]1([C@:3]2(C)SCO[NH:4]2)O[N:2]=C1F
broken N2–H5; formed C1–C3, H5–N4
barrier 20.9 ± 0.9 kcal/mol   energy change -26.2 ± 0.8 kcal/mol

C[C:1]1=C(F)[NH:2]O1.C[C:3]1=[N:4]OCS1>>C[C@:1]1([N:4]2OCS[C@@H:3]2C)O[N:2]=C1F
broken N2–H5; formed C1–N4, H5–C3
barrier 34.1 ± 0.9 kcal/mol   energy change -22.1 ± 0.8 kcal/mol

CC1=N[O:3][CH2:4]S1.F[C:2]1=C([CH3:1])ON1>>C/C(=N/[OH:3])S[CH2:4][C:2]1(F)NOC1=[CH2:1]
broken C1–H5, O3–C4; formed C2–C4, H5–O3
barrier 53.8 ± 0.9 kcal/mol   energy change -22.7 ± 0.8 kcal/mol

---

CCC=C=[N:1][C:2](C)(O)[SH:3]>>CCC=C=[NH:1].C[C:2](O)=[S:3]
broken N1–C2, S3–H4; formed N1–H4
barrier 34.3 ± 0.6 kcal/mol   energy change 5.6 ± 0.6 kcal/mol

CC[CH:1]=C=[N:2][C:3](O)(S)[CH3:4]>>CC[CH2:1]C#[N:2].O[C:3](S)=[CH2:4]
broken N2–C3, C4–H5; formed C1–H5
barrier 36.2 ± 0.7 kcal/mol   energy change -4.8 ± 0.6 kcal/mol

CCC=C=N[C:1](C)([OH:2])[SH:3]>>CCC=C=N[C:1](C)=[S:3].[OH2:2]
broken C1–O2, S3–H4; formed O2–H4
barrier 42.8 ± 0.6 kcal/mol   energy change 8.8 ± 0.6 kcal/mol

CCC=C=[N:1][C:2](C)(S)[OH:3]>>CCC=C=[NH:1].C[C:2](S)=[O:3]
broken N1–C2, O3–H4; formed N1–H4
barrier 44.0 ± 0.6 kcal/mol   energy change 3.7 ± 0.6 kcal/mol

CCC=C=N[C:1](C)([OH:2])[SH:3]>>CCC=C=N[C:1](C)=[O:2].[SH2:3]
broken C1–S3, O2–H4; formed S3–H4
barrier 45.2 ± 0.6 kcal/mol   energy change 4.2 ± 0.6 kcal/mol

CCC=C=N[C:1](O)([CH3:2])[SH:3]>>CCC=C=N[C:1](O)=[CH2:2].[SH2:3]
broken C1–S3, C2–H4; formed S3–H4
barrier 53.1 ± 0.6 kcal/mol   energy change 19.7 ± 0.6 kcal/mol

---

CC1=N[S:1][C:2](=S)[O:3][CH:4]1C>>C/C(N=[S:1])=[CH:4]\C.S=[C:2]=[O:3]
broken S1–C2, O3–C4
barrier 36.2 ± 0.6 kcal/mol   energy change 14.3 ± 2.1 kcal/mol

CC1=NS[C:1](=S)[O:2][CH:3]1C>>C/C(=N/S[CH:1]=S)[C:3](C)=[O:2]
broken C1–O2, C3–H4; formed C1–H4
barrier 62.8 ± 0.7 kcal/mol   energy change 10.8 ± 0.6 kcal/mol

CC1OC(=S)S[N:2]=C1[CH3:1]>>CC1OC(=S)S[NH:2]C1=[CH2:1]
broken C1–H3; formed N2–H3
barrier 68.8 ± 0.6 kcal/mol   energy change 11.6 ± 0.6 kcal/mol

CC1O[C:3](=[S:4])S[N:2]=C1[CH3:1]>>C[C@H]1O[C@:3]2([SH:4])S[N:2]2C1=[CH2:1]
broken C1–H5; formed N2–C3, S4–H5
barrier 75.3 ± 0.8 kcal/mol   energy change 28.3 ± 0.7 kcal/mol

---

C1C[N:2]=C2C1[NH:1]2.O=[C:3]1C(=[S:5])C[NH:4]1>>O=[C:3]=C(C[NH2:4])[S:5][N:2]1CCC2C1=[N:1]2
broken N1–H6, C3–N4; formed N2–S5, H6–N4
barrier 5.5 ± 0.8 kcal/mol   energy change -19.1 ± 0.8 kcal/mol

---

CC1=C(C)C2=C(O1)[NH:1][NH:2]2>>CC1=C(C)C(=[NH:2])C(=[NH:1])O1
broken N1–N2
barrier 17.2 ± 0.7 kcal/mol   energy change -78.6 ± 0.6 kcal/mol

CC1=C(C)C2=[C:1](O1)[NH:2]N2>>CC1=C(C)[C-]2[NH+]=[N:2][CH:1]2O1
broken N2–H3; formed C1–H3
barrier 42.3 ± 0.6 kcal/mol   energy change 11.2 ± 0.6 kcal/mol

CC1=C(C)[C:2]2=C(N[NH:1]2)O1>>CC1=C(C)[CH:2]2C(=[NH+][N-:1]2)O1
broken N1–H3; formed C2–H3
barrier 43.0 ± 0.6 kcal/mol   energy change 7.7 ± 0.6 kcal/mol

CC1=[C:1](C)OC2=C1N[NH:2]2>>CC1=C2N[N:2]=C2O[CH:1]1C
broken N2–H3; formed C1–H3
barrier 74.1 ± 0.6 kcal/mol   energy change -4.8 ± 0.6 kcal/mol

---

C[C:3](NCl)=[CH2:2].ONCO[BH2:1]>>C[CH:3](NCl)[CH2:2][BH:1]OCNO
broken B1–H4; formed B1–C2, H4–C3
barrier 11.3 ± 0.7 kcal/mol   energy change -31.5 ± 0.7 kcal/mol

BOCN[OH:1].C[C:3](NCl)=[CH2:2]>>BOCN[O:1][C:3](C)(NCl)[CH3:2]
broken O1–H4; formed O1–C3, H4–C2
barrier 42.6 ± 0.7 kcal/mol   energy change -21.1 ± 0.7 kcal/mol

---

FC1C[CH:1]=[N:2]O1.NC(=O)C1=[CH:3][S:4]1>>NC(=O)C([C@H:3]1[C@@H:1]2C[C@@H](F)O[N:2]21)=[S:4]
broken C3–S4; formed C1–C3, N2–C3
barrier 16.0 ± 0.8 kcal/mol   energy change -37.0 ± 0.8 kcal/mol

---

CC1=CN[CH:1]([NH2:2])[O:3]1>>C/C(=C/N[CH:1]=[NH:2])[OH:3]
broken C1–O3, N2–H4; formed O3–H4
barrier 18.5 ± 0.5 kcal/mol   energy change -4.5 ± 0.5 kcal/mol

CC1=CN[CH:1](N)[O:2]1>>C/C(=C/N[CH:1]=[NH2+])[O-:2]
broken C1–O2
barrier 25.0 ± 0.5 kcal/mol   energy change 9.3 ± 0.5 kcal/mol

---

CCCCO[NH:1][CH2:2][O:3]CC>>CCCCO[N:1]=[CH2:2].CC[OH:3]
broken N1–H4, C2–O3; formed O3–H4
barrier 57.9 ± 0.7 kcal/mol   energy change 6.8 ± 0.7 kcal/mol

CCCC[O:1][NH:2][CH2:3]OCC>>CCCC[OH:1].CCO[CH:3]=[NH:2]
broken O1–N2, C3–H4; formed O1–H4
barrier 60.7 ± 0.7 kcal/mol   energy change -31.7 ± 0.7 kcal/mol

CCCC[O:1][NH:2][CH2:3]OCC>>CCCC[O:1][CH:3](OCC)[NH2:2]
broken O1–N2, C3–H4; formed O1–C3, N2–H4
barrier 76.9 ± 0.7 kcal/mol   energy change -42.2 ± 0.7 kcal/mol

---

C[C:1]1=C(N)C=N[NH:2]CB1>>C[CH:1]1BC[N:2]=NC=C1N
broken N2–H3; formed C1–H3
barrier 47.6 ± 0.6 kcal/mol   energy change 17.3 ± 0.6 kcal/mol

CC1=C([NH2:1])[CH:2]=NNCB1>>CC1=[BH-]C[NH+]=N[CH2:2]C1=[NH:1]
broken N1–H3; formed C2–H3
barrier 72.2 ± 0.7 kcal/mol   energy change 36.6 ± 0.6 kcal/mol

C[C:1]1=C([NH2:2])C=NNCB1>>C[CH:1]1BCNN=CC1=[NH:2]
broken N2–H3; formed C1–H3
barrier 83.3 ± 0.6 kcal/mol   energy change 8.4 ± 0.6 kcal/mol

---

CC1(C)C[NH:1][NH:2][C:3]1(C)[CH:4]=O>>CC(C)(C[NH:1][CH:4]=O)[C:3](C)=[NH:2]
broken N1–N2, C3–C4; formed N1–C4
barrier 58.9 ± 0.8 kcal/mol   energy change -33.6 ± 0.7 kcal/mol

CC1(C)CN[NH:1][C:2]1(C)[CH:3]=[O:4]>>CC1(C)CN[N:1]=[C:2]1C.[CH:3][OH:4]
broken N1–H5, C2–C3; formed O4–H5
barrier 63.9 ± 0.8 kcal/mol   energy change 70.0 ± 0.7 kcal/mol

CC1(C)C[NH:1]NC1(C)[CH:2]=[O:3]>>CC1(C)C[N:1]2N[C@@]1(C)[C@H:2]2[OH:3]
broken N1–H4; formed N1–C2, O3–H4
barrier 66.6 ± 0.7 kcal/mol   energy change 18.4 ± 0.7 kcal/mol

CC1(C)CNN[C:1]1([CH3:2])[CH:3]=O>>CC1(C)CNN[C:1]1=[CH2:2].O=[CH2:3]
broken C1–C3, C2–H4; formed C3–H4
barrier 88.4 ± 0.7 kcal/mol   energy change 30.2 ± 0.7 kcal/mol

C[C:1]1(C)CN[NH:2][C:3]1(C)C=O>>C[CH:1](C)CN/[N:2]=[C:3](\C)C=O
broken C1–C3, N2–H4; formed C1–H4
barrier 109.2 ± 0.7 kcal/mol   energy change -1.2 ± 0.7 kcal/mol